[3,3] sigmatropic shift, calculated (gas phase, no zero-point energy; closed-shell steps only; from a machine-learned potential)

(barrier, reaction energy; kJ/mol)
- C=CCC1CCN=N1 → C=CCN1CCC=N1: 166 ± 2, 17 ± 2
- S=c1cnc(=S)[nH][nH]1 → N=c1cnc(=N)ss1: 186 ± 3, -49 ± 2
- O=C=C1CCC1=O → C=C1OC(=O)C1=C: 362 ± 1, 7 ± 1
- S=C=N[C@H]1C[C@H]2CC2=C1Cl → N#CS[C@]12C[C@@H]1CC=C2Cl: 193 ± 3, 125 ± 3
- CC1=C(O)[C@H]2C(=S)S[C@@]12[SiH3] → CC1=C([SiH3])[C@@H]2C(=S)S[C@]12O: 96 ± 3, 6 ± 3
- C=C=C(Br)C(C)(C)C=N → CC(C)=CNCC#CBr: 195 ± 3, 68 ± 3